Computed reactions and their energies (electronic energies, gas phase; products apart; closed-shell steps only; from a machine-learned potential, ±0.6 kcal/mol)

{
  "reactant": "C=CC(OC)OC/C=C\\CC(C)=O",
  "reactions_kcal_mol": [
    {
      "product": "C/C=C\\OC/C=C\\CC(C)=O.C=O",
      "reaction_energy": 12,
      "type": "loss of formaldehyde"
    },
    {
      "product": "C=C=O.C=CC(OC)OC/C=C\\C",
      "reaction_energy": 29,
      "type": "loss of ketene"
    }
  ]
}

{
  "reactant": "CCC/C(C)=C\\N=O",
  "reactions_kcal_mol": [
    {
      "product": "CCCC(C)=C=NO",
      "reaction_energy": 4,
      "type": "[1,3] hydrogen shift"
    },
    {
      "product": "CC1C=NOCCC1",
      "reaction_energy": -13
    },
    {
      "product": "C[C@@H]1C=NO[C@@H](C)C1",
      "reaction_energy": -21
    },
    {
      "product": "C=C(/C=N/O)CCC",
      "reaction_energy": -13,
      "type": "[1,5] hydrogen shift"
    },
    {
      "product": "CC1(CN=O)CCC1",
      "reaction_energy": 10
    }
  ]
}

{
  "reactant": "BCC(F)(BN)C(C)C",
  "reactions_kcal_mol": [
    {
      "product": "B/C=C(\\BN)C(C)C.F",
      "reaction_energy": 9,
      "type": "loss of hydrogen fluoride"
    }
  ]
}

{
  "reactant": "C=CC(CF)OC/C=C\\S",
  "reactions_kcal_mol": [
    {
      "product": "C=CC(O)CF.C=CC=S",
      "reaction_energy": 10
    },
    {
      "product": "C/C=C/CF.O=C/C=C\\S",
      "reaction_energy": -3
    },
    {
      "product": "C=CC(=O)CF.C=CCS",
      "reaction_energy": 2
    },
    {
      "product": "FC[C@@H]1CC[C@@H](S)C=CO1",
      "reaction_energy": -21
    },
    {
      "product": "FCC1=CCC(S)CCO1",
      "reaction_energy": -24
    },
    {
      "product": "C=CC(CF)OCCC=S",
      "reaction_energy": -1,
      "type": "[1,3] hydrogen shift"
    },
    {
      "product": "C=CC(=C)OC/C=C\\S.F",
      "reaction_energy": 3,
      "type": "loss of hydrogen fluoride"
    }
  ]
}